Calculated reactions, lowest barriers found (gas phase, no zero-point energy; products apart; ±0.8 kcal/mol)

Start: CC1(C)C=NC(C#N)(CS)C1
- CC1(C)C[C@]2(C#N)CS[C@H]1N2: barrier 35.9 kcal/mol, reaction energy -8.3 kcal/mol
- C=S.CC1(C)CN=C(C#N)C1: barrier 48.7 kcal/mol, reaction energy +27.9 kcal/mol
- C=S.CC1(C)C=NC(=C=N)C1: barrier 56.2 kcal/mol, reaction energy +53.3 kcal/mol
- CC1(C)C=NC2([C]NSC2)C1: barrier 60.3 kcal/mol, reaction energy +40.1 kcal/mol
- CC1(C)C=NC2(CSC2=N)C1: barrier 65.5 kcal/mol, reaction energy +4.8 kcal/mol
- CC1(C)CN2SCC2(C#N)C1: barrier 83.3 kcal/mol, reaction energy +19.8 kcal/mol